Lowest calculated barriers found (gas phase, electronic energies; reactants and products apart; closed-shell steps only)

CN/C=C(/O)C(C)F
  C/C=C(O)/C=N/C.F   activation energy 25.1 ± 0.6 kcal/mol   ΔE = -1.8 ± 0.6 kcal/mol
  CNCC(=O)C(C)F   activation energy 60.2 ± 0.6 kcal/mol   ΔE = -9.7 ± 0.6 kcal/mol
  C/N=C/[C@H](O)[C@H](C)F   activation energy 63.3 ± 0.6 kcal/mol   ΔE = -8.2 ± 0.6 kcal/mol
  C.C/N=C/C(O)=C\F   activation energy 78.1 ± 0.6 kcal/mol   ΔE = 12.2 ± 0.6 kcal/mol
  CNC#CC(C)F.O   activation energy 80.5 ± 0.6 kcal/mol   ΔE = 29.1 ± 0.6 kcal/mol

CC(=C/CN)/C(CO)=C(/C)N
  CC(=N)/C(CO)=C(/C)CCN   activation energy 33.0 ± 0.8 kcal/mol   ΔE = 2.3 ± 0.8 kcal/mol

O[C@@]12C[C@@H](CO1)CO2
  O=C1CC(CO)CO1   activation energy 46.3 ± 0.3 kcal/mol   ΔE = -12.8 ± 0.3 kcal/mol
  OCC1C=C(O)OC1   activation energy 60.2 ± 0.3 kcal/mol   ΔE = 9.6 ± 0.3 kcal/mol
  CC1COC(=O)OC1   activation energy 75.4 ± 0.3 kcal/mol   ΔE = -12.9 ± 0.3 kcal/mol
  O=C(O)CC1COC1   activation energy 75.8 ± 0.4 kcal/mol   ΔE = 5.8 ± 0.3 kcal/mol

C[C@H]([C@H](CN)[C@@H](C)O)[C@@H](C)O
  CC=O.CC[C@H](CN)[C@@H](C)O   activation energy 90.7 ± 0.8 kcal/mol   ΔE = 10.7 ± 0.8 kcal/mol
  C.C[C@@H]([C@@H](C)O)[C@@H](C=O)CN   activation energy 96.7 ± 0.8 kcal/mol   ΔE = 9.0 ± 0.8 kcal/mol
  C=N.C[C@@H](O)C[C@@H](C)[C@@H](C)O   activation energy 102.6 ± 0.8 kcal/mol   ΔE = 21.3 ± 0.8 kcal/mol

C=CCCCS.OC#CCPO
  CC(CCCS)C(=C=O)CPO   activation energy 19.0 ± 0.9 kcal/mol   ΔE = -52.3 ± 0.8 kcal/mol
  OPC=C=C(O)CCCCCS   activation energy 29.0 ± 0.8 kcal/mol   ΔE = -33.0 ± 0.8 kcal/mol
  C=CCCCS[C@H](O)[C@H]1CP1O   activation energy 52.2 ± 2.2 kcal/mol   ΔE = -47.7 ± 0.8 kcal/mol

C#CO/C=C/C(C)(O)P
  C#CC(C)(O)P.C=C=O   activation energy 44.9 ± 0.6 kcal/mol   ΔE = -3.2 ± 0.6 kcal/mol
  C#CO/C=C/C(C)=P.O   activation energy 53.3 ± 0.6 kcal/mol   ΔE = 5.7 ± 0.6 kcal/mol
  C#CO/C=C/C(C)=O.P   activation energy 71.3 ± 0.6 kcal/mol   ΔE = 6.4 ± 0.6 kcal/mol
  C#CO/C=C/C(=C)P.O   activation energy 71.3 ± 0.6 kcal/mol   ΔE = 10.3 ± 0.6 kcal/mol
  C#COC=C=C(C)P.O   activation energy 73.3 ± 0.6 kcal/mol   ΔE = 26.4 ± 0.6 kcal/mol
  C#COC=C.CC(=O)P   activation energy 85.0 ± 0.7 kcal/mol   ΔE = 10.9 ± 0.6 kcal/mol
  C.C#CO/C=C/C(=O)P   activation energy 87.2 ± 0.6 kcal/mol   ΔE = 8.0 ± 0.6 kcal/mol